Computed reactions, easiest found (gas phase, no zero-point energy; products apart; from a machine-learned potential, ±0.3 kcal/mol)

reaction, barrier, reaction energy (kcal/mol)
COC(=C=O)OCO>>C=O.COC(=O)C=O,22.9,-26.1
COC(=C=O)OCO>>C=O.COC=O.[C-]#[O+],33.2,-29.4
COC(=C=O)OCO>>C=O.COC(O)=C=O,48.3,19.0